Isomers by computed energy, kJ/mol (gas phase, electronic energies; best shapes found; ±3 kJ/mol)

C=NC(C)(C)C(F)(Cl)C(C)=O  0
CC(=O)[C@]1(F)N(C)C[C@]1(C)Cl  9
CC(=O)[C@]1(F)CN(C)[C@@]1(C)Cl  19
CC(=O)[C@@](F)(Cl)[C@@]1(C)CN1C  57
C=C(O)[C@@](F)(Cl)[C@@]1(C)CN1C  97